Loss of formaldehyde, calculated (electronic energies, gas phase; products apart; closed-shell steps only; from a machine-learned potential)

(barrier, reaction energy; kJ/mol)
- C[BH2-]O/C(COC)=[O+]\C(C)=O → C=C(OC(C)=O)[OH+][BH2-]C.C=O: 287 ± 3, 121 ± 3
- O=C(CCO)NO → C=O.CC(=O)NO: 398 ± 2, 84 ± 2
- C=C(CO)C1=C(N=O)COC1 → C=CC1=C(N=O)COC1.C=O: 401 ± 3, 87 ± 3
- CO[C@@H]1C[C@H](F)CC=N1 → C=O.FC1CC=NCC1: 217 ± 3, 59 ± 3
- C=CC(F)C(=N)CO → C=CC(F)C=N.C=O: 416 ± 2, 103 ± 2
- C=CCC(C)C(=C)OC → C=CCC(C)C=C.C=O: 447 ± 2, 73 ± 2
- C=C=C/C=N\COCCl → C=C=CC(Cl)N=C.C=O: 193 ± 3, 77 ± 3
- CCOB(CC)OC → C=O.CCBOCC: 299 ± 2, 238 ± 2
- C[C@@H]1C[C@]1(C)SCO → C=O.C[C@@H]1C[C@]1(C)S: 221 ± 2, 79 ± 2